Computed reactant, transition state and product (gas phase, electronic energies; from a machine-learned potential, ±0.6 kcal/mol)

C=C=C(NC)C(O)[SiH3] → C=C/C(=C\O[SiH3])NC

19
reactant, positions in Å
C 2.04 -0.82 2.13
C 1.07 -0.59 1.27
C 0.18 -0.32 0.34
N -0.36 -1.29 -0.52
C -1.82 -1.37 -0.59
C -0.25 1.10 0.08
O 0.43 2.05 0.90
Si 0.13 1.60 -1.72
H 1.83 -1.01 3.17
H 3.07 -0.84 1.81
H 0.04 -2.20 -0.30
H -2.29 -1.44 0.39
H -2.21 -0.49 -1.10
H -2.09 -2.24 -1.18
H -1.33 1.17 0.25
H 0.67 1.61 1.72
H -0.07 3.06 -1.83
H 1.52 1.25 -2.03
H -0.79 0.92 -2.65

19
transition state, 28.7 kcal/mol above the reactant
C 2.10 -0.94 1.62
C 0.99 -0.19 1.51
C -0.01 -0.22 0.52
N -0.54 -1.32 0.00
C -1.79 -1.37 -0.74
C -0.47 1.17 0.24
O 0.26 2.02 1.07
Si 0.19 1.77 -1.43
H 2.74 -0.87 2.49
H 2.43 -1.60 0.82
H -0.11 -2.19 0.27
H -2.62 -1.60 -0.08
H -1.96 -0.42 -1.23
H -1.71 -2.14 -1.50
H -1.56 1.25 0.32
H 0.74 1.05 1.82
H -0.15 3.20 -1.58
H 1.64 1.54 -1.44
H -0.42 1.04 -2.57

19
product, -42.7 kcal/mol relative to the reactant
C 2.00 -1.13 1.40
C 1.14 -0.14 1.13
C -0.11 -0.30 0.40
N -0.54 -1.61 0.17
C -1.84 -1.82 -0.43
C -0.79 0.77 -0.06
O -0.31 2.06 0.09
Si 0.52 2.76 -1.15
H 2.89 -0.94 1.97
H 1.83 -2.14 1.04
H -0.39 -2.19 0.99
H -2.65 -1.33 0.11
H -1.83 -1.43 -1.45
H -2.04 -2.88 -0.48
H -1.74 0.70 -0.57
H 1.35 0.87 1.47
H 0.83 4.12 -0.70
H 1.75 2.01 -1.44
H -0.31 2.79 -2.37

Bond lengths, start to saddle to product (Å; atoms in order): C6-Si8 1.90, 1.89, 2.61; O7-H16 0.96, 1.32, 2.47; C2-H16 2.28, 1.30, 1.08; O7-Si8 2.67, 2.51, 1.65